Isomers by computed energy, kJ/mol (gas phase, no zero-point energy; best shapes found; from a machine-learned potential, ±3 kJ/mol)

| isomer | energy |
|---|---|
| B/C=C(\S)C(C)Cl | 0 |
| BCC(=S)C(C)Cl | 7 |
| BCC(Cl)C(C)=S | 14 |

| isomer | energy |
|---|---|
| O=NOC1C(=O)C=CC=C1CF | 0 |
| O=NOC1C=CC(CF)=CC1=O | 2 |
| O=[N+]([O-])Oc1cccc(CF)c1 | 36 |